Calculated relative energies of isomers, kcal/mol (gas phase, no zero-point energy; best shapes found; ±0.6 kcal/mol)

C=C(CC/C=C/C)N=N  0.0
C/C1=N/NC/C=C/CC1  4.7
C=C[C@H]1CC[C@@]1(C)N=N  5.2

NC(=O)C1=N/C(=C(/N)O)S1  0.0
NC(=O)C1=N/C(=C(\N)O)S1  1.4
N/C(O)=[C-]\N=C1/[S+]2OC12N  70.9

C/C=C(Cl)/N=C/CC  0.0
C/C=N\C(Cl)=C/CC  6.1
C=C[C@]1(Cl)N[C@@H]1CC  18.9
CC[C@H](Cl)C1=N[C@@H]1C  21.2
CC[C@H]1N=C1[C@H](C)Cl  21.3
CC[C@H]1N2[C@H](C)[C@@]12Cl  31.7

C=C1O[C@]12OC[C@@H](O)O2  0.0
C=C1OC1(OC)OC=O  2.5
C=C1OC1(O)OCC=O  7.2

NC(N)=C(N)C=S  0.0
N=C(N)/C(N)=C\S  7.6
N=C(N)C(N)C=S  13.1
N=C1N[C@H](S)[C@H]1N  21.2
N=C(N)[C@H]1N[C@H]1S  24.0

CCCC(=O)/C(N)=N\O  0.0
CCC/C(O)=C(\N)N=O  15.9
CCCC(=O)C(N)N=O  19.7